Loss of hydrogen cyanide, calculated (gas phase, electronic energies; products apart; closed-shell steps only; machine-learned potential, ±0.6 kcal/mol)

(barrier, reaction energy; kcal/mol)
CP(C#N)/C=C(\Br)CN | C#N.C/P=C\C(Br)=C\N | 69 | +25
CC/C(C)=C(\O)C#N | C#N.CCC(C)=C=O | 85 | +24
C=N[C@]1(Cl)C(Br)=C[C@@H]2NN21 | C#N.ClC1=C(Br)CC2NN12 | 58 | +3
C=N/C(F)=N\C=N | C#N.C=NC(=N)F | 63 | +7
C=NC(C)(N)C(C)=N | C#N.C/C(N)=C(\C)N | 47 | +7
C=NOC(=C)/C(F)=N/CC | C#N.CC/N=C(\F)C(C)=O | 27 | -38
CC[C@H](C)[C@@H](C)C=N | C#N.CCC(C)CC | 103 | +9